Calculated relative energies of isomers, eV (electronic energies, gas phase; best shapes found)

isomer,energy
C[C@@H](CO)[C@@H](C)CC=O,0.00
C=CC[C@@H](CO)[C@@H](C)O,0.38 ± 0.02
C[C@H]1O[C@@H](C)[C@]1(C)CO,0.51 ± 0.02
C=CO[C@H](C)[C@@H](C)CO,0.59 ± 0.02

---

isomer,energy
N=C1C=NC1C(=O)F,0.00
N=C1CN=C1C(=O)F,0.03 ± 0.03
CN(F)C(=C=O)C#N,1.83 ± 0.03
N=C1CN(F)C1=C=O,2.69 ± 0.03
N=C1[C@H]2N(F)[C@]12C=O,3.81 ± 0.03
N=C1C=[N+](F)/C1=C/[O-],4.27 ± 0.03

---

isomer,energy
CC(C)(F)C(=O)CN,0.00
C=C(C)C(O)(F)CN,0.22 ± 0.02
C/C(F)=C\C(O)CN,0.71 ± 0.02
C[C@]1(F)C[C@@]1(O)CN,1.00 ± 0.02

---

isomer,energy
C=C(PC)/C(C)=N\N,0.00
CP/C(C)=C(\C)N=N,0.15 ± 0.02
C=C([P-]C)C(C)N=[NH2+],1.60 ± 0.09